Calculated reactions, lowest barriers found (gas phase, no zero-point energy; reactants and products apart; closed-shell steps only; machine-learned potential)

From CO[C@]1(C)O[C@@H]1N

| product | reaction energy (kcal/mol) | barrier (kcal/mol) |
|---|---|---|
| CC(=O)C=N.CO | 0.6 ± 0.5 | 25.6 ± 0.5 |
| COC(C)(O)C=N | -11.6 ± 0.5 | 27.0 ± 0.5 |
| COC(=O)C(C)N | -32.7 ± 0.5 | 33.2 ± 0.5 |
| C=C(OC)C(N)O | -6.5 ± 0.5 | 53.4 ± 0.5 |
| COC(N)C(C)=O | -15.9 ± 0.5 | 70.4 ± 0.5 |
| C[C@]1([C@@H](N)O)CO1 | -3.2 ± 0.5 | 73.4 ± 0.5 |


From CN1OC(=O)C=C=C1S

| product | reaction energy (kcal/mol) | barrier (kcal/mol) |
|---|---|---|
| Cn1oc(=O)ccc1=S | -55.4 ± 0.6 | 6.0 ± 0.6 |
| C#C/C(S)=N\C.O=C=O | -61.9 ± 0.6 | 14.4 ± 0.7 |


From C/N=C(\O)C=S.N#CC1=C(S)C1

| product | reaction energy (kcal/mol) | barrier (kcal/mol) |
|---|---|---|
| C=N[C@](O)(C=S)[C@]1(S)C[C@H]1C#N | -34.6 ± 0.8 | 34.5 ± 0.8 |


From CO[C@H](C)[C@@](C)(CO)OCO

| product | reaction energy (kcal/mol) | barrier (kcal/mol) |
|---|---|---|
| C=O.CO[C@H](C)[C@](C)(O)CO | 13.3 ± 0.4 | 47.1 ± 0.5 |
| C=O.CO[C@H](C)[C@H](C)OCO | 18.9 ± 0.4 | 92.0 ± 0.5 |


From CNSC=C=S.O/C=N\[SiH3]

| product | reaction energy (kcal/mol) | barrier (kcal/mol) |
|---|---|---|
| CN(SC=C=S)C(O)N[SiH3] | -17.8 ± 0.7 | 33.5 ± 0.7 |
| CNSC(C=S)N([SiH3])C=O | -32.4 ± 0.7 | 41.9 ± 2.1 |


From C#CC(=O)N(C)C=S

| product | reaction energy (kcal/mol) | barrier (kcal/mol) |
|---|---|---|
| C/N=C\SC=C=C=O | 16.9 ± 0.6 | 51.2 ± 0.6 |
| C=C=C=O.CN=C=S | 23.7 ± 0.6 | 57.1 ± 0.6 |
| C=C=C=O.C=NC=S | 45.0 ± 0.6 | 64.8 ± 0.7 |
| CN=C=S.O=C1C=C1 | 31.4 ± 0.6 | 71.2 ± 0.7 |
| C=C1C(=O)N(C)C1=S | -22.0 ± 0.6 | 86.6 ± 0.6 |


From C=C1OC=C1Cl

| product | reaction energy (kcal/mol) | barrier (kcal/mol) |
|---|---|---|
| C=C=C(Cl)C=O | -14.6 ± 0.4 | 28.4 ± 0.4 |
| C#CCl.C=C=O | 16.9 ± 0.4 | 76.0 ± 0.4 |
| C=C1O/C1=C/Cl | 12.4 ± 0.4 | 79.6 ± 0.4 |


From C#C/C(CN=C=O)=N/N

| product | reaction energy (kcal/mol) | barrier (kcal/mol) |
|---|---|---|
| C#CC(=C)N=N.N=C=O | 20.2 ± 0.6 | 42.9 ± 0.6 |
| C=NC(=O)C=C=C=NN | 22.8 ± 0.6 | 46.6 ± 0.6 |
| C#CC1=NNC(=O)NC1 | -20.9 ± 0.6 | 63.3 ± 0.6 |
| C#CC1(N=N)CN1C=O | 37.6 ± 0.6 | 75.4 ± 0.8 |


From C/C(=C/F)NO

| product | reaction energy (kcal/mol) | barrier (kcal/mol) |
|---|---|---|
| CC(=N)C(O)F | -49.6 ± 0.4 | 46.3 ± 2.0 |
| C[C@H]1[C@H](F)N1O | 9.6 ± 0.4 | 70.6 ± 0.4 |
| CN/C(O)=C/F | -28.2 ± 0.4 | 108.3 ± 0.5 |


From C=C(O)/N=C(/C)O

| product | reaction energy (kcal/mol) | barrier (kcal/mol) |
|---|---|---|
| CC(=O)/N=C(\C)O | -16.0 ± 0.5 | 14.6 ± 0.5 |
| C=C=NC(C)=O.O | 22.5 ± 0.5 | 31.8 ± 0.5 |
| CC(=O)/N=C(/C)O | -21.3 ± 0.5 | 50.5 ± 0.5 |


From Cc1coc(O)c1

| product | reaction energy (kcal/mol) | barrier (kcal/mol) |
|---|---|---|
| C/C(C=C=O)=C/O | 16.7 ± 0.3 | 62.8 ± 0.3 |
| CC1=COC(=O)C1 | -11.0 ± 0.3 | 65.2 ± 0.3 |
| CC(=C=CO)C=O | 30.3 ± 0.3 | 73.3 ± 0.3 |
| CC1=CC(=O)OC1 | -15.1 ± 0.3 | 94.9 ± 0.3 |


From CCC(C)(C)C(C)OC

| product | reaction energy (kcal/mol) | barrier (kcal/mol) |
|---|---|---|
| C=CC(C)(C)CC.CO | 17.6 ± 0.4 | 67.6 ± 0.4 |
| C.CO[C@H]1[C@@H](C)C1(C)C | 26.7 ± 0.4 | 104.8 ± 2.0 |
| C=C.COC(C)C(C)C | 25.8 ± 0.4 | 110.7 ± 0.5 |
| CC(C)C(C)(C)C(C)O | -9.1 ± 0.4 | 112.5 ± 2.0 |